Easiest reactions found, calculated (electronic energies, gas phase; reactants and products apart; closed-shell steps only)

{
 "reactant": "N/C=C/CC(S)OO",
 "reactions_kcal_mol": [
  {
   "product": "N[C@@H]1CC[C@H](OO)S1",
   "barrier": 40.6,
   "reaction_energy": -15.8,
   "error": 0.6
  },
  {
   "product": "N/C=C/CC(O)OS",
   "barrier": 45.8,
   "reaction_energy": -44.7,
   "error": 0.6
  },
  {
   "product": "N/C=C/CC(=O)S.O",
   "barrier": 50.5,
   "reaction_energy": -63.6,
   "error": 2.1,
   "type": "loss of water"
  }
 ]
}


{
 "reactant": "CC(=O)C(C)S.CC(C)NCN",
 "reactions_kcal_mol": [
  {
   "product": "CC(C)NCN[C@@](C)(O)[C@H](C)S",
   "barrier": 34.1,
   "reaction_energy": -8.7,
   "error": 0.8,
   "type": "addition"
  }
 ]
}


{
 "reactant": "CCCB(C)N.CNC#CC#N",
 "reactions_kcal_mol": [
  {
   "product": "CNC(=C=C=N)CCCB(C)N",
   "barrier": 81.3,
   "reaction_energy": -11.5,
   "error": 0.8,
   "type": "addition"
  }
 ]
}


{
 "reactant": "C=C1CC(C)(C)[Si]1(C)N",
 "reactions_kcal_mol": [
  {
   "product": "C=C(CC(C)C)[Si](C)=N",
   "barrier": 72.8,
   "reaction_energy": 21.4,
   "error": 0.6
  },
  {
   "product": "CC1(C)C[C@@]2(C)N[Si@@]12C",
   "barrier": 81.6,
   "reaction_energy": 28.8,
   "error": 0.6
  }
 ]
}


{
 "reactant": "CCNCCC(C)O",
 "reactions_kcal_mol": [
  {
   "product": "C=CC(C)O.CCN",
   "barrier": 71.2,
   "reaction_energy": 21.5,
   "error": 0.6
  },
  {
   "product": "C=CCCNCC.O",
   "barrier": 74.6,
   "reaction_energy": 17.3,
   "error": 0.6,
   "type": "loss of water"
  },
  {
   "product": "C/C=C/CNCC.O",
   "barrier": 74.9,
   "reaction_energy": 17.1,
   "error": 0.6,
   "type": "loss of water"
  },
  {
   "product": "C=NCC.CC(C)O",
   "barrier": 87.3,
   "reaction_energy": 21.0,
   "error": 2.1
  },
  {
   "product": "C.C=NCCC(C)O",
   "barrier": 88.3,
   "reaction_energy": 16.0,
   "error": 2.1,
   "type": "loss of methane"
  },
  {
   "product": "C.CCNCCC=O",
   "barrier": 92.8,
   "reaction_energy": 14.3,
   "error": 0.6,
   "type": "loss of methane"
  },
  {
   "product": "CC=O.CCNCC",
   "barrier": 94.1,
   "reaction_energy": 16.2,
   "error": 0.6,
   "type": "loss of acetaldehyde"
  }
 ]
}


{
 "reactant": "C/C=C1/CN(C)C(=O)N1",
 "reactions_kcal_mol": [
  {
   "product": "C/C=C1/CN(C)C(O)=N1",
   "barrier": 54.7,
   "reaction_energy": 16.3,
   "error": 0.6,
   "type": "[1,3] hydrogen shift"
  },
  {
   "product": "CCC1=NC(=O)N(C)C1",
   "barrier": 78.0,
   "reaction_energy": 0.6,
   "error": 0.6
  },
  {
   "product": "C/C=C(/CNC)N=C=O",
   "barrier": 81.7,
   "reaction_energy": 20.9,
   "error": 0.6
  },
  {
   "product": "C/C=C1/[CH-]N(C)C(=O)[NH2+]1",
   "barrier": 90.5,
   "reaction_energy": 72.0,
   "error": 0.6,
   "type": "hydrogen shift"
  },
  {
   "product": "C=C1N/C(=N/C)OC1C",
   "barrier": 96.2,
   "reaction_energy": 20.9,
   "error": 0.7,
   "type": "[3,3] sigmatropic shift"
  }
 ]
}